Calculated start, saddle point and product (electronic energies, gas phase; ±0.5 kcal/mol)

C[C@H]1NN[C@@H](S)N1 → C[C@H]1N[NH2+][C@@H]([S-])N1 ([1,3] hydrogen shift)

16
reactant, positions in Å
C -1.853 -0.813 0.717
C -0.552 -0.053 0.741
N 0.614 -0.935 0.641
N 1.656 -0.099 0.126
C 1.006 1.057 -0.542
S 1.443 1.164 -2.313
N -0.430 0.892 -0.368
H -2.693 -0.127 0.791
H -1.947 -1.372 -0.216
H -1.897 -1.514 1.547
H -0.450 0.507 1.674
H 0.425 -1.625 -0.081
H 2.176 0.236 0.925
H 1.342 1.985 -0.080
H 2.079 -0.012 -2.315
H -0.803 0.465 -1.209

16
transition state, 26 kcal/mol above the reactant
C -1.820 -0.841 0.715
C -0.536 -0.054 0.674
N 0.636 -0.946 0.476
N 1.621 -0.067 -0.082
C 0.903 1.210 -0.596
S 1.520 1.165 -2.287
N -0.494 0.922 -0.399
H -2.660 -0.174 0.886
H -1.978 -1.358 -0.233
H -1.787 -1.580 1.512
H -0.371 0.468 1.619
H 0.396 -1.581 -0.280
H 2.333 0.137 0.613
H 1.220 2.065 -0.003
H 1.982 -0.118 -1.322
H -0.848 0.509 -1.257

16
product, 15 kcal/mol relative to the reactant
C -1.819 -0.795 0.723
C -0.527 -0.028 0.625
N 0.629 -0.969 0.463
N 1.641 -0.117 -0.081
C 0.874 1.264 -0.720
S 1.413 1.436 -2.356
N -0.481 0.888 -0.483
H -2.641 -0.107 0.902
H -2.016 -1.330 -0.209
H -1.777 -1.515 1.536
H -0.332 0.525 1.546
H 0.379 -1.604 -0.292
H 2.330 0.108 0.631
H 1.197 2.018 -0.002
H 2.095 -0.494 -0.913
H -0.849 0.475 -1.335

Changing bonds at start, saddle and product (Å; atoms numbered as listed): S6–H15 1.34, 1.67, 2.51; N4–H15 2.48, 1.29, 1.02